Loss of hydrogen sulfide, calculated reaction energy and barrier (gas phase, electronic energies; products apart; closed-shell steps only; from a machine-learned potential)

reaction energy, barrier in kcal/mol
CC(=S)C(=O)N(O)S>>CC(=S)C(=O)N=O.S  28 ± 1  62 ± 1
CC[C@@H](Cl)[C@](C)(S)CF>>C=C(CF)C(Cl)CC.S  21 ± 1  68 ± 2
C=C(C)/N=C(\C)CCS>>C=C/C(C)=N/C(=C)C.S  20 ± 1  72 ± 1
C=CC(O)(S)C#CF>>C=CC(=O)C#CF.S  4 ± 1  42 ± 1
NCC(N)OCS>>NC1CNCO1.S  5 ± 1  61 ± 1
CCC(=N)C(C)(S)CC>>C/C=C(\C)C(=N)CC.S  18 ± 1  63 ± 1
C[C@@H](S)[C@H](Br)[C@@](C)(O)F>>C=C[C@H](Br)[C@@](C)(O)F.S  18 ± 1  72 ± 2
C=NNC(C)(S)CCC>>C=N/N=C(\C)CCC.S  12 ± 1  40 ± 1
NC(N)(P)S>>NC(N)=P.S  5 ± 1  28 ± 1
CCP(N)CCS>>C=CP(N)CC.S  21 ± 1  71 ± 1